Calculated reaction energies (gas phase, electronic energies; relative to separate molecules; products apart, ions in contact; closed-shell steps only)

reactant: C/C=C(/Cl)C#CCC=N
product: C#N.C=C=C/C(Cl)=C\C
reaction energy: 39 ± 3 kJ/mol

reactant: C/C=C(/Cl)C#CCC=N
product: C=CC(Cl)=C=CCC=N
reaction energy: 11 ± 3 kJ/mol

reactant: C/C=C(/Cl)C#CCC=N
product: CCC(Cl)=C=C=CC=N
reaction energy: 21 ± 3 kJ/mol

reactant: C/C=C(/Cl)C#CCC=N
product: C/C=C(Cl)\C=C1/CC=N1
reaction energy: -19 ± 3 kJ/mol


reactant: CC1=NC(C)(N)CC1
product: CC(=N)CCC(C)=N
reaction energy: 51 ± 2 kJ/mol

reactant: CC1=NC(C)(N)CC1
product: C=C1CCC(C)(N)N1
reaction energy: 38 ± 2 kJ/mol

reactant: CC1=NC(C)(N)CC1
product: C=C1CCC(C)=N1.N
reaction energy: 76 ± 2 kJ/mol

reactant: CC1=NC(C)(N)CC1
product: CC/C(C)=N\C(C)=N
reaction energy: 53 ± 2 kJ/mol

reactant: CC1=NC(C)(N)CC1
product: C[C@@H]1CC[C@@]2(C)NN12
reaction energy: 145 ± 2 kJ/mol


reactant: CC(C)C(F)=S.NC(=S)CCS
product: CC(C)C(F)SSC(=N)CCS
reaction energy: -39 ± 4 kJ/mol

reactant: CC(C)C(F)=S.NC(=S)CCS
product: CC(C)C(F)(S)NC(=S)CCS
reaction energy: -48 ± 4 kJ/mol

reactant: CC(C)C(F)=S.NC(=S)CCS
product: CC(C)C(=S)C(S)CC(N)=S.F
reaction energy: -36 ± 4 kJ/mol

reactant: CC(C)C(F)=S.NC(=S)CCS
product: CCC.NC(=S)C(CS)C(F)=S
reaction energy: 24 ± 4 kJ/mol


reactant: O=C=N[C@@]1(O)[C@@H]2CCN21
product: O=C1N=C(O)N2CCC12
reaction energy: -141 ± 3 kJ/mol

reactant: O=C=N[C@@]1(O)[C@@H]2CCN21
product: N=C=O.O=C1C2CCN12
reaction energy: 71 ± 3 kJ/mol

reactant: O=C=N[C@@]1(O)[C@@H]2CCN21
product: C=CC/N=C(\O)N=C=O
reaction energy: -118 ± 3 kJ/mol

reactant: O=C=N[C@@]1(O)[C@@H]2CCN21
product: C=CC(O)(N=C)N=C=O
reaction energy: -75 ± 3 kJ/mol


reactant: N#C[C@@H](N)[C@@H](CO)[SiH2]N
product: C=C([SiH2]N)C(N)C#N.O
reaction energy: 58 ± 3 kJ/mol

reactant: N#C[C@@H](N)[C@@H](CO)[SiH2]N
product: N=C1OC[C@@H]([SiH2]N)[C@@H]1N
reaction energy: -27 ± 3 kJ/mol

reactant: N#C[C@@H](N)[C@@H](CO)[SiH2]N
product: N=C=CN.N[SiH2]/C=C/O
reaction energy: 201 ± 3 kJ/mol

reactant: N#C[C@@H](N)[C@@H](CO)[SiH2]N
product: N=C1N[SiH2][C@H](CO)[C@@H]1N
reaction energy: -13 ± 3 kJ/mol


reactant: C/C(O)=C\[C@@H]1N[C@H]1C
product: C/C=[NH+]\[CH-]/C=C(\C)O
reaction energy: 67 ± 2 kJ/mol

reactant: C/C(O)=C\[C@@H]1N[C@H]1C
product: CC(=N)/C=C\C(C)O
reaction energy: -63 ± 2 kJ/mol

reactant: C/C(O)=C\[C@@H]1N[C@H]1C
product: C[C@H]1C=C[C@](C)(O)N1
reaction energy: -102 ± 2 kJ/mol

reactant: C/C(O)=C\[C@@H]1N[C@H]1C
product: C/C=N/C/C=C(\C)O
reaction energy: -42 ± 2 kJ/mol

reactant: C/C(O)=C\[C@@H]1N[C@H]1C
product: CC#C[C@@H]1N[C@H]1C.O
reaction energy: 112 ± 2 kJ/mol


reactant: CCN1N=CCC1C
product: CC[NH+]1[N-]C=CC1C
reaction energy: 150 ± 2 kJ/mol

reactant: CCN1N=CCC1C
product: CCN1N[C]CC1C
reaction energy: 164 ± 2 kJ/mol

reactant: CCN1N=CCC1C
product: C/C=N/C(C)CC=N
reaction energy: -19 ± 2 kJ/mol


reactant: C#C/C(O)=C(\O)CN
product: C#CC(=O)C(=C)O.N
reaction energy: 18 ± 2 kJ/mol

reactant: C#C/C(O)=C(\O)CN
product: C=C=C(O)C(=O)CN
reaction energy: -46 ± 2 kJ/mol

reactant: C#C/C(O)=C(\O)CN
product: C=C=C(O)C1(O)CN1
reaction energy: 54 ± 2 kJ/mol


reactant: C=C1C=CC(=[N+](C)C)C=C1
product: CC1=C=CC(=[N+](C)C)C=C1
reaction energy: 222 ± 9 kJ/mol

reactant: C=C1C=CC(=[N+](C)C)C=C1
product: C=C1C=CC([N+](=C)C)=CC1
reaction energy: 115 ± 3 kJ/mol


reactant: C=C=C(CN)N(C)[SiH2]C
product: C=CC1(N(C)[SiH2]C)CN1
reaction energy: 2 ± 3 kJ/mol

reactant: C=C=C(CN)N(C)[SiH2]C
product: C=N.CC#CN(C)[SiH2]C
reaction energy: 103 ± 3 kJ/mol

reactant: C=C=C(CN)N(C)[SiH2]C
product: C/N=[SiH]\C.CC#CCN
reaction energy: 166 ± 3 kJ/mol

reactant: C=C=C(CN)N(C)[SiH2]C
product: C[SiH2]N(C)C1=CCNC1
reaction energy: -99 ± 3 kJ/mol


reactant: C=CC1C=C1C.CC(=O)C(C)S
product: C=CC1=C(C)[C@@H]1O[C@H](C)[C@@H](C)S
reaction energy: -38 ± 4 kJ/mol

reactant: C=CC1C=C1C.CC(=O)C(C)S
product: C=C(OCC[C@@H]1C=C1C)[C@@H](C)S
reaction energy: -6 ± 4 kJ/mol


reactant: O[SiH2]Cl.[CH2-][S+](C)C
product: C[S+](C)C.[O-][SiH2]Cl
reaction energy: -93 ± 2 kJ/mol